Loss of methanol, calculated barrier and reaction energy (electronic energies, gas phase; products apart; closed-shell steps only; from a machine-learned potential)

(barrier, reaction energy; kcal/mol)
- COOC/C=C/CC(N)=O → CO.NC(=O)C/C=C/C=O: 42.3 ± 2.1, -52.2 ± 0.7
- CNCP(O)OC → CNCP=O.CO: 41.2 ± 0.5, 37.0 ± 0.5
- C=CN/C(OC)=C(\C)CN → C=CN=C=C(C)CN.CO: 58.8 ± 0.7, 25.3 ± 0.7
- CC/C=C/COOC → CC/C=C/C=O.CO: 41.0 ± 2.0, -53.4 ± 0.3
- CO[C@]1(C)NSC(=O)[C@H]1Br → CO.Cc1[nH]sc(=O)c1Br: 53.5 ± 0.7, 6.8 ± 0.7
- C=C1N=CCCC1(Cl)OC → C=C1N=CCC=C1Cl.CO: 73.8 ± 0.7, 16.1 ± 0.7